Lowest calculated barriers found (gas phase, electronic energies; reactants and products apart; closed-shell steps only)

C=C1C(=S)N(CC)CC1Cl
  C=C1C=CN(CC)C1=S.Cl   barrier 55.6 ± 0.7 kcal/mol, energy change 11.2 ± 0.7 kcal/mol  (loss of hydrogen chloride)
  C=C.C=C1C(S)=NCC1Cl   barrier 60.8 ± 0.7 kcal/mol, energy change 35.8 ± 0.7 kcal/mol  (loss of ethylene)
  CC[N+]1=CC(Cl)C(C)=C1[S-]   barrier 81.7 ± 0.7 kcal/mol, energy change 23.3 ± 0.7 kcal/mol  ([1,4] hydrogen shift)
  C=C1C(=S)[NH+](CC)C[C-]1Cl   barrier 81.7 ± 0.7 kcal/mol, energy change 66.0 ± 2.2 kcal/mol  (hydrogen shift)
  CC1=C2SCCN2CC1Cl   barrier 90.2 ± 2.1 kcal/mol, energy change 0.5 ± 0.7 kcal/mol
  C=C(C=S)C(Cl)/C=N/CC   barrier 95.3 ± 0.7 kcal/mol, energy change 30.2 ± 0.7 kcal/mol

C=C[C@]1(C)CN[C@@H](C)S1
  C=CC(C)(S)C/N=C/C   barrier 44.5 ± 0.6 kcal/mol, energy change 13.3 ± 0.6 kcal/mol
  C=NC(C)S/C(C)=C\C   barrier 51.2 ± 0.6 kcal/mol, energy change 15.1 ± 0.6 kcal/mol
  C=CSC(C)(C=C)CN   barrier 74.3 ± 0.6 kcal/mol, energy change 18.9 ± 0.6 kcal/mol
  C.C=CC1(C)CN=CS1   barrier 85.3 ± 2.1 kcal/mol, energy change 10.9 ± 0.6 kcal/mol  (loss of methane)
  C=CC1(C)CNCCS1   barrier 95.2 ± 0.7 kcal/mol, energy change 3.3 ± 0.6 kcal/mol
  C=C[C@@H](C)S[C@H](C)N=C   barrier 95.5 ± 0.6 kcal/mol, energy change 19.4 ± 0.6 kcal/mol

C=C(ON)C(C)(O)[SiH2]C
  C[SiH2]O/C(C)=C(\C)ON   barrier 47.5 ± 0.6 kcal/mol, energy change -28.1 ± 0.6 kcal/mol
  C=C(ON)C(=C)[SiH2]C.O   barrier 63.9 ± 0.6 kcal/mol, energy change 8.6 ± 0.6 kcal/mol  (loss of water)
  C=C[C@](C)(O)[Si@H](C)ON   barrier 73.9 ± 0.6 kcal/mol, energy change -36.0 ± 0.6 kcal/mol
  C=CON.C[SiH2]C(C)=O   barrier 74.2 ± 0.6 kcal/mol, energy change 15.6 ± 0.6 kcal/mol

CSC(C)(Br)CO
  CSC(C)(O)CBr   barrier 53.9 ± 0.6 kcal/mol, energy change -2.1 ± 0.5 kcal/mol
  CC(C)(CO)SBr   barrier 64.7 ± 0.5 kcal/mol, energy change -1.2 ± 0.5 kcal/mol
  COCC(C)(S)Br   barrier 80.0 ± 0.5 kcal/mol, energy change 11.9 ± 0.5 kcal/mol
  CSCC(C)(O)Br   barrier 87.4 ± 0.7 kcal/mol, energy change -5.6 ± 0.5 kcal/mol
  C=O.CSC(C)Br   barrier 101.7 ± 0.5 kcal/mol, energy change 21.6 ± 0.5 kcal/mol  (loss of formaldehyde)

CCC(O)(C#CO)NBr
  CCC(=O)C#CO.NBr   barrier 41.7 ± 0.6 kcal/mol, energy change 8.7 ± 0.6 kcal/mol
  CCC(=C=C=O)NBr.O   barrier 44.6 ± 0.7 kcal/mol, energy change -11.6 ± 0.7 kcal/mol  (loss of water)
  CC/C(C#CO)=N/Br.O   barrier 51.0 ± 0.7 kcal/mol, energy change 3.0 ± 0.6 kcal/mol  (loss of water)
  CC/C(C#CO)=N\Br.O   barrier 53.4 ± 0.7 kcal/mol, energy change 5.4 ± 0.6 kcal/mol  (loss of water)
  CCC(=C=C(O)O)NBr   barrier 54.9 ± 0.6 kcal/mol, energy change -11.9 ± 0.6 kcal/mol  ([1,3] shift of a group)
  C#CO.CCC(=O)NBr   barrier 61.4 ± 0.6 kcal/mol, energy change 4.5 ± 0.6 kcal/mol
  OC1=CC(O)(NBr)CC1   barrier 61.9 ± 2.1 kcal/mol, energy change -43.7 ± 0.7 kcal/mol
  CCC(O)(C=C=O)NBr   barrier 64.0 ± 0.6 kcal/mol, energy change -31.5 ± 0.7 kcal/mol
  CC.OC#C/C(O)=N\Br   barrier 95.7 ± 0.6 kcal/mol, energy change 8.6 ± 0.6 kcal/mol  (loss of ethane)

CC1=CC(=C=O)OCCO1
  CC12C=C(OCCO1)C2=O   barrier 43.4 ± 0.4 kcal/mol, energy change 27.9 ± 0.5 kcal/mol  (ring closure (ring of 4))
  CC(=O)/C=C1\CCO1.[C-]#[O+]   barrier 67.1 ± 0.5 kcal/mol, energy change -17.1 ± 0.4 kcal/mol  (loss of carbon monoxide)
  C=C1OCCOC2=C(O)C12   barrier 69.1 ± 0.5 kcal/mol, energy change 41.8 ± 0.4 kcal/mol
  CC(=O)C1CCOC1=C=O   barrier 70.4 ± 0.5 kcal/mol, energy change -15.0 ± 0.4 kcal/mol  ([1,3] shift of a group)
  C=COC(=C=O)/C=C(/C)O   barrier 75.0 ± 0.5 kcal/mol, energy change 6.2 ± 0.4 kcal/mol

O=c1[nH][nH]nc1Cl
  [O-]c1[nH]n[nH+]c1Cl   barrier 47.4 ± 0.5 kcal/mol, energy change 2.2 ± 0.5 kcal/mol  ([1,2] hydrogen shift)
  [O-]c1[nH+]n[nH]c1Cl   barrier 47.4 ± 0.5 kcal/mol, energy change 2.2 ± 0.5 kcal/mol  ([1,2] hydrogen shift)
  Oc1n[nH]nc1Cl   barrier 49.7 ± 0.5 kcal/mol, energy change -10.2 ± 0.5 kcal/mol  ([1,3] hydrogen shift)
  N#[N+]/C(Cl)=C(\N)[O-]   barrier 55.2 ± 0.5 kcal/mol, energy change -2.2 ± 0.5 kcal/mol
  [O-]C1=N[NH2+]N=C1Cl   barrier 57.2 ± 0.5 kcal/mol, energy change 24.8 ± 0.5 kcal/mol  ([1,2] hydrogen shift)
  [O-]C1=N[NH+]=NC1Cl   barrier 61.8 ± 0.6 kcal/mol, energy change 15.6 ± 0.5 kcal/mol  (hydrogen shift)
  Oc1[nH]nnc1Cl   barrier 112.4 ± 0.5 kcal/mol, energy change -4.4 ± 0.5 kcal/mol  ([1,5] hydrogen shift)
  OC12NN1N=C2Cl   barrier 116.8 ± 0.5 kcal/mol, energy change 62.1 ± 0.5 kcal/mol

C/C=C(/Cl)NN.S/C=N\OCCl
  CCC(Cl)(NN)S/C=N\OCCl   barrier 19.4 ± 0.8 kcal/mol, energy change -21.4 ± 0.8 kcal/mol  (addition)

CCOC(=O)C(C)SC
  C=C.CSC(C)C(=O)O   barrier 53.2 ± 0.6 kcal/mol, energy change 18.8 ± 0.6 kcal/mol  (loss of ethylene)
  C/C=C(\O)OCC.C=S   barrier 57.4 ± 0.6 kcal/mol, energy change 51.6 ± 0.6 kcal/mol
  CCO/C(O)=C(\C)SC   barrier 74.5 ± 0.6 kcal/mol, energy change 21.8 ± 0.6 kcal/mol  ([1,3] hydrogen shift)
  CCO[C@]1(O)CS[C@H]1C   barrier 84.7 ± 0.7 kcal/mol, energy change 21.3 ± 0.6 kcal/mol

COC(Br)ON
  CBr.NOC=O   barrier 56.8 ± 0.5 kcal/mol, energy change -8.1 ± 0.4 kcal/mol  (loss of bromomethane)

CS/C(N)=N\N
  C[NH2+]/N=C(/N)[S-]   barrier 53.0 ± 0.4 kcal/mol, energy change -0.2 ± 0.4 kcal/mol  ([1,4] shift of a group)
  CS.N=C=NN   barrier 58.3 ± 0.5 kcal/mol, energy change 30.6 ± 0.4 kcal/mol  (loss of methanethiol)

C=C1C[C@H](CBr)[C@@H](F)O1
  C=C1CC(CBr)=CO1.F   barrier 56.8 ± 0.6 kcal/mol, energy change 18.3 ± 0.6 kcal/mol  (loss of hydrogen fluoride)
  Br.C=C1CC(=C)C(F)O1   barrier 64.8 ± 0.7 kcal/mol, energy change 22.9 ± 0.6 kcal/mol  (loss of hydrogen bromide)
  C=C1C[C@](C)(Br)[C@@H](F)O1   barrier 73.2 ± 0.6 kcal/mol, energy change -1.5 ± 0.6 kcal/mol
  C=C(O)C/C(=C/F)CBr   barrier 87.9 ± 0.6 kcal/mol, energy change 17.7 ± 0.6 kcal/mol
  C#CC[C@H](CBr)[C@H](O)F   barrier 91.6 ± 0.6 kcal/mol, energy change 25.6 ± 0.6 kcal/mol
  C=C=C[C@H](CBr)[C@H](O)F   barrier 94.6 ± 0.6 kcal/mol, energy change 26.6 ± 0.6 kcal/mol